Isomers by computed energy, kcal/mol (gas phase, electronic energies; best shapes found; from a machine-learned potential, ±0.6 kcal/mol)

C/N=C(/CC(C)=O)CC(=O)O  0.0
CN1/C(=C/C(=O)O)CC1(C)O  5.4
C/N=C1/C=C(C)OC(O)(O)C1  9.3
C/N=C1\C=C(O)OC(C)(O)C1  9.4

---

C=N/C(C#N)=C(\O)CC  0.0
C=C(O)/C(C#N)=N/CC  4.6
C=NC(=C=NC)C(C)=O  29.0
C=C(O)C1=NC/C1=N\C  31.0
C=C1OCNC1=C=NC  38.1
C=NC(=C=NC)C(=C)O  42.0